Calculated reactions, lowest barriers found (gas phase, electronic energies; relative to separate molecules; closed-shell steps only; ±0.8 kcal/mol)

reaction, barrier, reaction energy (kcal/mol)
C/C=C1/C(C)CNN1C>>C=N/C(=C\C)C(C)CN  68.6  -8.2
C=COCCCl.O=C1OCC1=S>>O=C1OC=C1SCCOCCCl  33.3  -8.7
C=COCCCl.O=C1OCC1=S>>O=C1CC(OCCCl)OCC1=S  36.5  -30.4